Loss of hydrogen: 6 computed examples (gas phase, no zero-point energy; closed-shell steps only; ±0.5 kcal/mol)

(barrier; kcal/mol)
C=NC(Cl)(CS)S[SiH3]>>C=NC1(Cl)CS[SiH2]S1.[H][H]  46.5
CC(C)(Br)NC=O>>CC(C)(Br)N=C=O.[H][H]  83.4
O[BH2-][n+]1ccccc1O>>O=c1ccccn1BO.[H][H]  20.1
C/C(F)=N/N>>C=C(F)N=N.[H][H]  100.7
C/N=C(/N)S>>C=NC(N)=S.[H][H]  47.9
CS/C(=C/S)NO>>CS/C(C=S)=N\O.[H][H]  52.1